Calculated start, saddle point and product (electronic energies, gas phase; machine-learned potential, ±2 kJ/mol)

C=CC(ON)OCC → C/C=C/ON.CC=O (loss of acetaldehyde)

Start (Å)
C -1.306 -2.011 1.443
C -0.817 -1.804 0.222
C 0.210 -0.759 -0.066
O 1.281 -1.391 -0.693
N 2.356 -0.437 -0.788
O -0.301 0.207 -0.962
C -0.951 1.293 -0.310
C 0.031 2.366 0.114
H -0.946 -1.443 2.290
H -2.071 -2.749 1.628
H -1.172 -2.362 -0.635
H 0.553 -0.270 0.852
H 2.245 -0.027 -1.712
H 3.167 -1.042 -0.843
H -1.528 0.923 0.543
H -1.660 1.688 -1.036
H 0.553 2.761 -0.755
H 0.774 1.974 0.805
H -0.498 3.184 0.605

Saddle point (Å), 190 kJ/mol above the start
C -0.843 0.820 -1.599
C -0.458 1.634 -0.531
C 0.609 1.173 0.219
O 0.936 1.796 1.357
N 1.966 1.026 2.016
O -0.289 -0.419 0.970
C -0.919 -1.152 0.102
C -0.158 -2.276 -0.571
H -1.741 1.061 -2.152
H -0.072 0.329 -2.182
H -1.162 2.307 -0.065
H 1.394 0.572 -0.216
H 2.258 1.666 2.747
H 1.438 0.284 2.472
H -1.200 -0.349 -0.895
H -1.959 -1.385 0.363
H 0.091 -3.047 0.158
H -0.747 -2.729 -1.369
H 0.775 -1.901 -0.991

Product (Å), 6 kJ/mol from the start
C -1.043 0.798 -2.430
C -0.730 1.264 -1.044
C 0.482 1.135 -0.505
O 0.772 1.653 0.724
N 1.879 0.934 1.298
O -0.236 -0.775 2.611
C -0.697 -1.477 1.740
C 0.106 -2.112 0.649
H -1.334 1.628 -3.074
H -0.177 0.315 -2.882
H -1.506 1.747 -0.464
H 1.316 0.650 -0.998
H 2.433 1.675 1.712
H 1.449 0.422 2.065
H -1.869 0.086 -2.434
H -1.778 -1.694 1.729
H 0.045 -3.197 0.757
H -0.330 -1.853 -0.316
H 1.140 -1.787 0.693

Changing bonds at start, saddle and product (Å; atoms numbered as listed): C3–O6 1.41, 1.98, 3.72; C7–H15 1.09, 1.31, 4.61; C1–H15 3.08, 1.41, 1.09


C[C@@H]1C=C(O)NC[C@H]1C → C[C@H](C=C=O)[C@H](C)CN

Start (Å)
C 0.903 -0.491 2.114
C -0.182 -0.524 1.038
C 0.159 -1.470 -0.081
C 0.537 -1.030 -1.284
O 0.887 -1.895 -2.286
N 0.584 0.312 -1.662
C 0.577 1.262 -0.550
C -0.485 0.872 0.472
C -1.880 0.937 -0.139
H 1.838 -0.100 1.711
H 1.104 -1.494 2.490
H 0.601 0.135 2.955
H -1.100 -0.884 1.512
H 0.081 -2.537 0.067
H 0.521 -1.554 -3.107
H 1.354 0.478 -2.294
H 1.557 1.293 -0.061
H 0.368 2.254 -0.949
H -0.423 1.597 1.288
H -1.983 0.210 -0.942
H -2.637 0.723 0.614
H -2.080 1.927 -0.551

Saddle point (Å), 179 kJ/mol above the start
C 1.186 -0.396 1.823
C -0.121 -0.537 1.042
C -0.077 -1.597 -0.036
C 0.426 -1.250 -1.224
O 0.525 -1.710 -2.439
N 1.006 0.111 -1.409
C 0.406 1.262 -0.680
C -0.564 0.804 0.421
C -1.990 0.727 -0.114
H 2.015 -0.121 1.167
H 1.452 -1.340 2.295
H 1.105 0.368 2.598
H -0.898 -0.820 1.754
H -0.549 -2.557 0.096
H 0.858 -0.395 -2.538
H 1.997 0.050 -1.201
H 1.225 1.841 -0.255
H -0.110 1.893 -1.400
H -0.530 1.568 1.202
H -2.058 0.022 -0.942
H -2.677 0.395 0.664
H -2.324 1.702 -0.467

Product (Å), 71 kJ/mol from the start
C 1.224 -0.652 1.572
C -0.183 -0.592 0.985
C -0.438 -1.743 0.029
C 0.446 -2.223 -0.818
O 1.202 -2.687 -1.570
N 0.979 0.555 -1.546
C 0.587 1.423 -0.437
C -0.515 0.808 0.423
C -1.860 0.821 -0.295
H 1.973 -0.615 0.781
H 1.364 -1.576 2.129
H 1.400 0.187 2.246
H -0.891 -0.749 1.804
H -1.388 -2.257 0.024
H 0.201 0.400 -2.173
H 1.708 0.993 -2.091
H 1.474 1.583 0.177
H 0.244 2.414 -0.759
H -0.601 1.465 1.295
H -1.846 0.186 -1.180
H -2.651 0.448 0.358
H -2.126 1.833 -0.601

Bond lengths, start to saddle to product (Å; atoms in order): C4–N6 1.39, 1.49, 2.92; O5–H15 0.96, 1.36, 3.30; N6–H15 2.36, 1.25, 1.01